Calculated start, saddle point and product (electronic energies, gas phase; from a machine-learned potential, ±0.7 kcal/mol)

CCOCN=C=C(C)N → C=N/C=C(/C)N.CC=O (loss of acetaldehyde)

Reactant (Å):
C -2.36 1.37 -0.99
C -1.19 2.29 -0.69
O -0.10 2.13 -1.58
C 0.58 0.92 -1.44
N 1.17 0.80 -0.10
C 1.25 -0.32 0.41
C 1.34 -1.48 1.01
C 0.28 -1.97 1.95
N 2.42 -2.38 0.78
H -2.11 0.32 -0.81
H -2.67 1.47 -2.03
H -3.20 1.62 -0.35
H -1.50 3.33 -0.80
H -0.85 2.15 0.34
H 1.39 0.95 -2.17
H -0.07 0.06 -1.65
H 0.70 -2.16 2.94
H -0.52 -1.25 2.05
H -0.13 -2.91 1.58
H 2.88 -2.63 1.65
H 3.12 -1.99 0.17

Transition state (Å), 36.1 kcal/mol above it:
C -1.95 0.68 -1.16
C -0.84 1.61 -0.76
O 0.10 1.92 -1.60
C 1.18 0.72 -1.86
N 1.75 0.52 -0.64
C 0.87 0.07 0.24
C 0.78 -0.89 1.16
C -0.32 -0.99 2.17
N 1.70 -1.96 1.16
H -1.55 -0.23 -1.60
H -2.59 1.17 -1.90
H -2.56 0.41 -0.30
H -1.08 2.41 -0.05
H -0.14 0.80 0.20
H 1.82 1.19 -2.59
H 0.54 -0.07 -2.27
H 0.08 -0.93 3.19
H -1.03 -0.18 2.05
H -0.84 -1.94 2.08
H 1.96 -2.23 2.10
H 2.53 -1.74 0.63

Product (Å), at -16.1 kcal/mol:
C -2.80 1.37 -1.32
C -1.87 2.54 -1.16
O -0.77 2.60 -1.64
C 1.92 0.36 -1.75
N 2.07 -0.41 -0.74
C 1.02 -0.50 0.17
C 1.14 -1.33 1.23
C 0.07 -1.47 2.26
N 2.23 -2.17 1.39
H -2.36 0.62 -1.96
H -3.75 1.72 -1.73
H -3.02 0.95 -0.34
H -2.26 3.38 -0.55
H 0.13 0.09 0.03
H 2.74 0.44 -2.46
H 1.02 0.94 -1.93
H 0.45 -1.18 3.25
H -0.78 -0.84 2.03
H -0.26 -2.51 2.33
H 2.49 -2.35 2.34
H 3.01 -1.91 0.79

Bond lengths, start to saddle to product (Å; atoms in order): C2–H14 1.09, 1.44, 3.37; O3–C4 1.39, 1.63, 3.50; C6–H14 3.24, 1.24, 1.09


CC(C)=C1C=CC1 → C=CC=C=C(C)C (ring opening)

Reactant (Å):
C 1.34 -0.55 -1.41
C 0.83 0.03 -0.13
C 1.85 0.62 0.80
C -0.47 0.01 0.18
C -1.32 0.47 1.29
C -2.45 0.03 0.70
C -1.73 -0.51 -0.53
H 2.06 -1.35 -1.21
H 0.53 -0.96 -2.02
H 1.87 0.21 -1.99
H 1.40 1.02 1.70
H 2.59 -0.13 1.09
H 2.39 1.43 0.30
H -1.11 0.97 2.22
H -3.49 0.04 0.99
H -1.97 -0.02 -1.47
H -1.77 -1.59 -0.66

Transition state (Å), 40.8 kcal/mol above it:
C 1.42 -0.28 -1.45
C 0.90 0.20 -0.12
C 1.93 0.41 0.96
C -0.38 0.40 0.11
C -1.43 0.79 0.93
C -2.37 -0.21 0.72
C -2.02 -0.82 -0.50
H 1.95 -1.22 -1.32
H 0.61 -0.42 -2.16
H 2.13 0.44 -1.86
H 1.47 0.74 1.89
H 2.46 -0.53 1.16
H 2.67 1.14 0.65
H -1.51 1.70 1.52
H -3.14 -0.56 1.41
H -1.97 -0.20 -1.39
H -2.18 -1.88 -0.69

Product (Å), at 4.8 kcal/mol:
C 1.44 0.60 -1.59
C 1.02 0.46 -0.15
C 2.11 0.20 0.85
C -0.23 0.58 0.21
C -1.50 0.67 0.57
C -2.44 -0.46 0.62
C -2.21 -1.67 0.11
H 1.95 -0.31 -1.92
H 0.59 0.78 -2.24
H 2.15 1.42 -1.70
H 1.71 0.08 1.86
H 2.66 -0.71 0.58
H 2.83 1.02 0.86
H -1.88 1.64 0.86
H -3.39 -0.25 1.09
H -1.28 -1.91 -0.38
H -2.96 -2.45 0.19

Changing bonds at start, saddle and product (Å; atoms numbered as listed): C4–C7 1.54, 2.14, 3.00


C=C(OCO)C(=O)/C=C/C=S → C=O.CC(=O)C(=O)/C=C/C=S (loss of formaldehyde)

Reactant (Å):
C -0.74 -1.32 1.84
C -0.24 -0.79 0.71
O 0.81 0.06 0.59
C 1.54 0.33 1.78
O 2.34 -0.73 2.16
C -0.87 -1.14 -0.61
O -1.51 -2.17 -0.72
C -0.77 -0.24 -1.77
C -0.52 1.08 -1.74
C -0.57 1.88 -2.94
S -0.31 3.49 -2.98
H -1.58 -1.98 1.75
H -0.35 -1.10 2.82
H 2.20 1.15 1.52
H 0.84 0.64 2.56
H 1.79 -1.45 2.47
H -1.03 -0.72 -2.71
H -0.28 1.59 -0.82
H -0.79 1.34 -3.86

Transition state (Å), 35.1 kcal/mol above it:
C -0.56 -1.39 1.91
C -0.35 -0.55 0.82
O 0.40 0.48 0.89
C 1.89 0.10 1.88
O 1.96 -1.17 2.03
C -0.80 -1.02 -0.56
O -1.23 -2.15 -0.69
C -0.73 -0.13 -1.74
C -0.58 1.21 -1.72
C -0.62 1.97 -2.95
S -0.46 3.58 -3.03
H -1.15 -2.28 1.76
H -0.63 -0.91 2.88
H 2.55 0.55 1.14
H 1.61 0.73 2.73
H 0.77 -1.58 2.04
H -0.90 -0.64 -2.67
H -0.43 1.76 -0.80
H -0.76 1.39 -3.86

Product (Å), at 1.5 kcal/mol:
C -0.70 -1.43 1.89
C -0.43 -0.47 0.77
O 0.02 0.64 0.92
C 2.53 0.16 2.31
O 2.44 -1.04 2.33
C -0.71 -1.02 -0.65
O -0.90 -2.22 -0.76
C -0.74 -0.15 -1.83
C -0.68 1.20 -1.86
C -0.76 1.91 -3.12
S -0.67 3.52 -3.27
H -1.67 -1.90 1.76
H -0.64 -0.90 2.83
H 2.84 0.70 1.41
H 2.32 0.77 3.20
H 0.05 -2.22 1.86
H -0.87 -0.70 -2.76
H -0.55 1.78 -0.96
H -0.90 1.29 -4.01

Bond lengths, start to saddle to product (Å; atoms in order): O3–C4 1.42, 1.83, 2.91; O5–H16 0.96, 1.26, 2.71; C1–H16 2.61, 1.35, 1.09